Isomers by computed energy, eV (gas phase, no zero-point energy; best shapes found; machine-learned potential)

S=C1C=C2CCC2=CO1 < O=C1C(=S)C=C2CCC12 < O=CC1=C(C=C=S)CC1 < O=CC1=CC/C1=C\C=S < O/C=C1/CCC1=C=C=S < S=C1C=C2CC[C@]23O[C@H]13 < O=CC12CCC1=CC2=S
0.00, 0.16 ± 0.03, 0.63 ± 0.03, 0.66 ± 0.03, 1.13 ± 0.03, 1.49 ± 0.03, 1.75 ± 0.03

CCC1=CCSC1 < CC/C(C)=C/C=S < C=C(/C=C/S)CC < C=C(CC)C1CS1 < C=C(S)C(=C)CC < C=C(CC)CC=S < C=[S+][CH-]C(=C)CC
0.00, 0.53 ± 0.02, 0.70 ± 0.02, 0.72 ± 0.02, 0.77 ± 0.02, 0.83 ± 0.02, 2.14 ± 0.02

CC(=N)/C(=C/O)COC=O < CC(=N)C1=COCOC1O < CC(=N)/C(C=O)=C/OCO
0.00, 0.28 ± 0.03, 0.80 ± 0.03

O=C1CN=CO1 < O=C1C=NCO1 < Oc1cnco1 < O=C=C/N=C\O < C#[N+]/C=C(\[O-])O < OC1[C]N=CO1
0.00, 0.15 ± 0.02, 0.55 ± 0.02, 1.37 ± 0.02, 1.90 ± 0.02, 3.43 ± 0.02

C/C=C(\CN(C)N)N=N < CC1NN=C1CN(C)N < C=C/C(C[NH+](C)N)=N/[NH-]
0.00, 0.18 ± 0.03, 1.14 ± 0.03

C/N=C1\ONCC1C < CNC1=C(C)CNO1 < CN=C=C(C)CNO < C[N-]/C=C(\C)C[NH+]=O
0.00, 0.55 ± 0.03, 1.23 ± 0.02, 1.91 ± 0.09

SC1CCOCN1 < C/N=C(\S)CCO < C=NC(S)CCO < CN1SC1CCO < C=[NH+]C([S-])CCO
0.00, 0.07 ± 0.02, 0.56 ± 0.02, 0.97 ± 0.02, 1.31 ± 0.02

CN/C=C1\COCO1 < CNC=C=COCO < CNC#CCOCO
0.00, 0.75 ± 0.03, 0.97 ± 0.03

CS/C(C#N)=N/S < CS/C(C#N)=[NH+]/[S-] < CSC1=C=[NH+]S[N-]1
0.00, 0.38 ± 0.02, 0.82 ± 0.02

CC12CCN1C(=O)ONC2=S < O=C1CC2(C(=S)NO)CCN12 < O=CCC1(C(=S)NO)CC=N1 < O=C1CC2(/C(S)=N\O)CCN12 < O=C1CC2(/C([S-])=N/O)CC[NH+]12
0.00, 0.86 ± 0.03, 1.09 ± 0.03, 1.17 ± 0.03, 1.69 ± 0.03